Ring closure (ring of 5), calculated barrier and reaction energy (gas phase, electronic energies; closed-shell steps only; machine-learned potential)

barrier, reaction energy in kcal/mol
C=CC/C([O-])=C\C(=O)Cc1ccccc1 | C=CCC(=O)[C@@H]1C(=O)CC2=C[CH-]C=C[C@@H]21 | 48.3 ± 0.7 | 42.8 ± 0.7
C=CC(=O)N=N | [O-]C1=CC[NH+]=N1 | 30.9 ± 0.5 | 11.9 ± 2.0
C=C=NC1=NOCCC(=O)O1 | O=C1CCON2C[C]N=C2O1 | 44.3 ± 0.8 | 32.4 ± 0.8
CC#CC(=O)CC(=O)[O-] | C/[C-]=C1\OC(=O)CC1=O | 18.6 ± 0.4 | 18.2 ± 0.4
C=C=C(CN)OC=C | C=C1CC=[O+][C-]1CN | 34.2 ± 0.6 | 8.9 ± 2.1
O=CC/C([O-])=C/Cl | O=C1C[CH-]OC1Cl | 56.9 ± 0.5 | 41.4 ± 0.5
C=C=C1CCOC1CN | C=C1[NH2+]CC2OCC[C-]12 | 33.8 ± 0.6 | 30.1 ± 0.7
O=C([O-])CC(=O)B(O)O | O=C1CC(=O)[B-](O)(O)O1 | 9.0 ± 0.6 | -2.8 ± 0.6
C#CC(=O)CC(=O)[O-] | [CH-]=C1OC(=O)CC1=O | 15.5 ± 0.3 | 14.6 ± 0.3
CO[C@@H]1C=CB[C@@H](N)O1 | CO[C@H]1O[C@H]2[BH-]=C[C@@H]1[NH2+]2 | 34.1 ± 0.6 | 27.2 ± 0.6